[1,2] hydrogen shift, calculated reaction energy and barrier (electronic energies, gas phase; closed-shell steps only; from a machine-learned potential, ±0.03 eV)

(reaction energy, barrier; eV)
C=C=NC#CC | C=C=N[C]C=C | +0.84 | 3.17
NC1C=NOCO1 | NC1[C]NOCO1 | +1.51 | 3.46
C=CC(SC)N(N)C[SiH2]O | C=C[C-](SC)[NH+](N)C[SiH2]O | +1.55 | 3.30
C#C/C(=N\CO)C(=O)OC | C#CC(/[NH+]=C/O)=C(\[O-])OC | +0.62 | 2.64
BC1=N[C@H](O)[C@H]2O[C@@H]12 | [BH2-]=C1[NH+]=C(O)[C@H]2O[C@@H]12 | +0.10 | 2.18